Computed reactions, easiest found (gas phase, electronic energies; reactants and products apart; closed-shell steps only; machine-learned potential)

From CO[C@]1(O)[C@@H](C)N[SiH2][C@H]1N

| product | barrier (eV) | reaction energy (eV) | kind |
|---|---|---|---|
| CO.C[C@H]1N[SiH2][C@@H](N)C1=O | 1.98 ± 0.03 | 0.50 ± 0.03 | loss of methanol |
| CCN[SiH2]C(N)C(=O)OC | 3.68 ± 0.03 | -0.34 ± 0.03 |  |

From CCNSO.CN1BC1C#N

| product | barrier (eV) | reaction energy (eV) | kind |
|---|---|---|---|
| CCNS[OH+][BH-]1C(C#N)N1C | -0.25 ± 0.03 | -0.42 ± 0.03 | addition |
| CCNSB1C(C#N)N1C.O | 2.80 ± 0.10 | -1.31 ± 0.03 |  |

From C[C@H]1CSC[C@@H]1SCF

| product | barrier (eV) | reaction energy (eV) | kind |
|---|---|---|---|
| CC1C=CSC1.FCS | 3.18 ± 0.03 | 0.97 ± 0.03 |  |